Calculated start, saddle point and product (electronic energies, gas phase; ±0.8 kcal/mol)

CC(=O)OC(CCl)CCCO → CC(=O)O.OCCC/C=C\Cl (loss of acetic acid)

Reactant (Å):
C -2.566 1.498 2.552
C -2.248 1.040 1.163
O -3.027 0.988 0.245
O -0.953 0.682 1.060
C -0.520 0.233 -0.234
C 0.717 -0.610 0.000
C -0.321 1.415 -1.162
Cl 0.996 2.489 -0.624
C 1.272 -1.214 -1.283
C 2.412 -2.185 -1.023
O 3.572 -1.552 -0.512
H -1.920 2.331 2.817
H -2.369 0.692 3.257
H -3.607 1.796 2.606
H -1.317 -0.372 -0.672
H 1.466 0.013 0.490
H 0.444 -1.408 0.695
H -1.226 2.011 -1.208
H -0.068 1.069 -2.159
H 1.638 -0.430 -1.949
H 0.478 -1.751 -1.809
H 2.723 -2.651 -1.956
H 2.076 -2.981 -0.349
H 3.371 -1.197 0.355

Transition state (Å), 52 kcal/mol above it:
C -2.596 1.446 2.610
C -2.084 1.166 1.228
O -2.344 2.017 0.320
O -1.416 0.115 1.031
C -0.563 -0.093 -0.722
C 0.695 -0.645 -0.151
C -0.664 1.125 -1.418
Cl 0.723 2.210 -1.408
C 1.534 -1.243 -1.284
C 2.760 -1.969 -0.758
O 3.680 -1.110 -0.106
H -2.096 2.334 2.993
H -2.408 0.603 3.265
H -3.661 1.662 2.558
H -1.315 -0.823 -0.996
H 1.246 0.157 0.339
H 0.453 -1.408 0.587
H -1.598 1.672 -0.618
H -1.161 1.102 -2.380
H 1.846 -0.454 -1.969
H 0.932 -1.959 -1.852
H 3.310 -2.409 -1.589
H 2.455 -2.783 -0.093
H 3.290 -0.811 0.716

Product (Å), at +12 kcal/mol:
C -2.618 1.292 3.248
C -1.947 0.819 1.995
O -2.048 1.725 1.007
O -1.379 -0.235 1.860
C -0.506 0.023 -1.439
C 0.670 -0.520 -0.693
C -0.597 1.236 -1.984
Cl 0.661 2.416 -1.874
C 1.626 -1.267 -1.623
C 2.770 -1.924 -0.872
O 3.604 -0.989 -0.204
H -2.152 2.218 3.579
H -2.533 0.533 4.016
H -3.665 1.507 3.042
H -1.355 -0.632 -1.599
H 1.198 0.305 -0.213
H 0.310 -1.184 0.094
H -1.591 1.360 0.233
H -1.454 1.574 -2.546
H 2.030 -0.571 -2.361
H 1.080 -2.042 -2.168
H 3.420 -2.447 -1.570
H 2.378 -2.661 -0.165
H 3.119 -0.629 0.539

Bond lengths, start to saddle to product (Å; atoms in order): O4–C5 1.44, 1.96, 3.42; C7–H18 1.08, 1.35, 2.43; O3–H18 2.53, 1.25, 0.97